Isomers by computed energy, kJ/mol (gas phase, electronic energies; best shapes found; ±3 kJ/mol)

CC(=O)C(C)(C)C#CC=S  0
CC(C)(C)C(=O)C#CC=S  15
CC(C)(C)C(=O)C1=CC1=S  35
CC(C)(C)C1=C(C=S)C1=O  45